[1,3] shift of a group, calculated (electronic energies, gas phase; closed-shell steps only)

barrier in kcal/mol
C[CH+]CC(F)(F)F>>CC(F)C[C+](F)F  7.2 ± 0.5
C[CH+]CC1CCC1>>CC1C[CH+]CCC1  9.8 ± 0.3
C[C+](CC1CC1)C1CC1>>CC1(C2CC2)C[CH+]CC1  17.9 ± 0.4
CC#CCSN>>C=C=C(C)SN  40.0 ± 0.7
FC#CC1(F)CN1>>FC1=C=C(F)NC1  50.8 ± 0.5
CN=C=C(F)CN(C)C>>CN(C)CC(C)(F)C#N  52.0 ± 2.1
CO/C=N/C(Cl)Br>>CN(C=O)C(Cl)Br  56.8 ± 0.6
N[C@H](O)C#C[C@](F)(Cl)Br>>NC=C=C(O)C(F)(Cl)Br  59.1 ± 0.7
CC(N)C(Br)=C=S>>CC(=S)/C(Br)=C/N  59.9 ± 0.5
CS(=O)c1cncs1>>C[s+]1[c-]cncso1  87.2 ± 0.7